Computed reactions and barriers (gas phase, no zero-point energy; reactants and products apart; machine-learned potential)

reactant: [CH2:1]1[O:2][CH:3]1[Br:4].[N+](=[NH:5])=[N-:6]
product: [BrH:4].[N+](=[N-:5])=[N:6][CH2:1][CH:3]=[O:2]
bonds: broken C1–O2, C3–Br4, N5–H7; formed C1–N6, Br4–H7
barrier: 136 ± 2 kJ/mol
reaction energy: -85 ± 2 kJ/mol

reactant: Br[CH:2]1O[CH2:1]1.[N+](=[NH:3])=[N-:4]
product: Br[CH:2]1O[CH2:1][N:4]=N[NH:3]1
bonds: broken C1–C2; formed C1–N4, C2–N3
barrier: 265 ± 2 kJ/mol
reaction energy: -118 ± 2 kJ/mol

---

reactant: C1[O:1][CH2:2]1.[N-]=[N+]=[NH:3]
product: [N-]=[N+]=[N:3][CH2:2]C[OH:1]
bonds: broken O1–C2, N3–H4; formed O1–H4, C2–N3
barrier: 195 ± 2 kJ/mol
reaction energy: -133 ± 2 kJ/mol

reactant: N=[N+]=[N-:4].[CH2:1]1[O:2][CH2:3]1
product: N=N[N:4]=[CH2:3].[CH2:1]=[O:2]
bonds: broken C1–C3, O2–C3; formed C3–N4
barrier: 208 ± 2 kJ/mol
reaction energy: 11 ± 2 kJ/mol

reactant: O1[CH2:1][CH2:2]1.[N+](=[NH:3])=[N-:4]
product: N1=[N:4][CH2:1]O[CH2:2][NH:3]1
bonds: broken C1–C2; formed C1–N4, C2–N3
barrier: 266 ± 2 kJ/mol
reaction energy: -101 ± 2 kJ/mol

reactant: C1[O:1][CH2:2]1.N=[N+]=[N-:3]
product: N=N[N:3]1[O:1]C[CH2:2]1
bonds: broken O1–C2; formed O1–N3, C2–N3
barrier: 288 ± 9 kJ/mol
reaction energy: 92 ± 2 kJ/mol

reactant: O1[CH2:1][CH2:2]1.[N-]=[N+]=[NH:3]
product: [N-]=[N+]=[N:3][CH2:2]O[CH3:1]
bonds: broken C1–C2, N3–H4; formed C1–H4, C2–N3
barrier: 299 ± 2 kJ/mol
reaction energy: -98 ± 2 kJ/mol

reactant: O1[CH2:1][CH2:2]1.[N-]=[N+:4]=[NH:3]
product: [N-]=[N+:4]1[CH2:2]O[CH2:1][NH:3]1
bonds: broken C1–C2; formed C1–N3, C2–N4
barrier: 366 ± 2 kJ/mol
reaction energy: -2 ± 2 kJ/mol

---

reactant: C1CC1[CH:3]1[CH2:1][O:2]1.N=[N+]=[N-:4]
product: C1CC1[CH:3]=[O:2].N=N[N:4]=[CH2:1]
bonds: broken C1–O2, C1–C3; formed C1–N4
barrier: 204 ± 3 kJ/mol
reaction energy: -14 ± 3 kJ/mol

reactant: C1OC1[CH:1]1C[CH2:2]1.N=[N+]=[N-:3]
product: N=N[N:3]1[C@@H:1]([C@@H]2CO2)C[CH2:2]1
bonds: broken C1–C2; formed C1–N3, C2–N3
barrier: 240 ± 3 kJ/mol
reaction energy: -35 ± 3 kJ/mol

reactant: C1CC1[CH:2]1O[CH2:1]1.N=[N+]=[N-:3]
product: N=N[N:3]1[CH2:1]O[CH:2]1C1CC1
bonds: broken C1–C2; formed C1–N3, C2–N3
barrier: 247 ± 3 kJ/mol
reaction energy: -31 ± 3 kJ/mol

---

reactant: F[CH:2]1C[O:1]1.[BrH:3]
product: F[CH:2](C[OH:1])[Br:3]
bonds: broken O1–C2, Br3–H4; formed O1–H4, C2–Br3
barrier: 127 ± 2 kJ/mol
reaction energy: -120 ± 2 kJ/mol

reactant: [BrH:5].[CH2:1]1[O:2][CH:3]1[F:4]
product: [CH2:1]([CH:3]=[O:2])[Br:5].[FH:4]
bonds: broken C1–O2, C3–F4, Br5–H6; formed C1–Br5, F4–H6
barrier: 144 ± 2 kJ/mol
reaction energy: -103 ± 2 kJ/mol

reactant: FC1[CH2:1][O:2]1.[BrH:3]
product: FC([CH2:1][Br:3])[OH:2]
bonds: broken C1–O2, Br3–H4; formed C1–Br3, O2–H4
barrier: 144 ± 2 kJ/mol
reaction energy: -159 ± 2 kJ/mol

reactant: F[CH:2]1O[CH2:1]1.[BrH:3]
product: F[CH2:2]O[CH2:1][Br:3]
bonds: broken C1–C2, Br3–H4; formed C1–Br3, C2–H4
barrier: 252 ± 2 kJ/mol
reaction energy: -106 ± 2 kJ/mol

---

reactant: FC(F)C1[O:1][CH2:2]1.[BrH:3]
product: FC(F)C([OH:1])[CH2:2][Br:3]
bonds: broken O1–C2, Br3–H4; formed O1–H4, C2–Br3
barrier: 140 ± 2 kJ/mol
reaction energy: -142 ± 2 kJ/mol

reactant: FC(F)[CH:1]1C[O:2]1.[BrH:3]
product: FC(F)[CH:1](C[OH:2])[Br:3]
bonds: broken C1–O2, Br3–H4; formed C1–Br3, O2–H4
barrier: 145 ± 2 kJ/mol
reaction energy: -138 ± 2 kJ/mol

reactant: F[CH:1](C1CO1)[F:2].[BrH:3]
product: F[C@@H:1]([C@H]1CO1)[Br:3].[FH:2]
bonds: broken C1–F2, Br3–H4; formed C1–Br3, F2–H4
barrier: 234 ± 2 kJ/mol
reaction energy: -1 ± 2 kJ/mol

---

reactant: FC(F)(F)[CH:2]1C[O:1]1.[BrH:3]
product: FC(F)(F)[CH:2](C[OH:1])[Br:3]
bonds: broken O1–C2, Br3–H4; formed O1–H4, C2–Br3
barrier: 156 ± 2 kJ/mol
reaction energy: -132 ± 2 kJ/mol